Isomers by computed energy, eV (electronic energies, gas phase; best shapes found; ±0.03 eV)

O=C=NC1=COC1Br  0.00
N#CC(Br)OC=C=O  0.43
O=C[C@]1(Br)[C@@H]2C(=O)N21  1.09
O=C1N=C2[C@@H]1O[C@@H]2Br  2.14

---

CN(N)C1(F)CCCCS1  0.00
CN(N)C(F)CCCC=S  0.88
C=CCCC(F)(S)N(C)N  0.98
CN(N)/C(F)=C\CCCS  1.08